Calculated barriers (gas phase, no zero-point energy; ±2 kJ/mol)

C[Si:1](N)(O)[C:2](=O)[F:3] → C[Si:1](N)(O)[F:3].[O+]#[C-:2] (loss of carbon monoxide): broken Si1–C2, C2–F3; formed Si1–F3; activation energy 51 kJ/mol

C[Si:1](O)([NH2:2])[C:3](=O)[F:4] → C[Si:1](O)=[NH:2].[FH:4].[O+]#[C-:3] (fragmentation): broken Si1–C3, N2–H5, C3–F4; formed F4–H5; activation energy 161 kJ/mol

C[Si:1](N)([OH:2])[C:3](=O)F → C[Si:1](N)=[O:2].O=[CH:3]F (fragmentation): broken Si1–C3, O2–H4; formed C3–H4; activation energy 263 kJ/mol


CC(C)(F)[P:1]12=C[CH:2]1[O:3]2 → CC(C)(F)/[P:1]=C\[CH:2]=[O:3] (rearrangement): broken P1–C2, P1–O3; activation energy 129 kJ/mol

C[C:1](C)([F:2])[P:3]12=[CH:4][CH:5]1O2 → C[C:1]1(C)[P:3]([F:2])O[CH:5]=[CH:4]1 (rearrangement): broken C1–F2, P3–C4, P3–C5; formed C1–C4, F2–P3; activation energy 180 kJ/mol

C[C:2](F)([CH3:1])[P:3]12=CC1O2 → C1=[PH:3]2OC12.C[C:2](F)=[CH2:1] (fragmentation): broken C1–H4, C2–P3; formed P3–H4; activation energy 233 kJ/mol

C[C:1](P12=CC1O2)([CH3:2])[F:3] → C[C:1](P12=CC1O2)=[CH2:2].[FH:3] (loss of hydrogen fluoride): broken C1–F3, C2–H4; formed F3–H4; activation energy 239 kJ/mol


C[C@@H]1C[O:1][C@:2]1(SN=O)[NH2:3] → CC(C[OH:1])[C:2](SN=O)=[NH:3] (rearrangement): broken O1–C2, N3–H4; formed O1–H4; activation energy 182 kJ/mol

C[C@@H:1]1CO[C@@:2]1(N)[S:3][N:4]=O → C[CH:1](CO[C:2](N)=[S:3])[N:4]=O (rearrangement): broken C1–C2, S3–N4; formed C1–N4; activation energy 184 kJ/mol

C[C@@H]1[CH2:1][O:2][C@@:3]1(N)[S:4]N=O → CC([CH2:1][S:4]N=O)[C:3](N)=[O:2] (rearrangement): broken C1–O2, C3–S4; formed C1–S4; activation energy 225 kJ/mol